Calculated relative energies of isomers, kcal/mol (electronic energies, gas phase; best shapes found; ±0.6 kcal/mol)

C=N/C(Cl)=C\C(=C)C1(C)CC1 < C/C(=C1/CN=C1Cl)C1(C)CC1 < CC/N=C(/Cl)C#CC1(C)CC1 < C=NC(Cl)=C=C(C)C1(C)CC1
0.0, 1.1, 9.7, 13.0

C[C@@H]1CC[C@@H](Cl)[C@@H](C)C1=O < C=C1CC[C@@H](Cl)[C@@H](C)[C@@H]1O < C=C(C=O)CCC(Cl)CC < C=C(CC)C(O)/C(C)=C/Cl < C[C@H]1[C@H](O)[C@@]2(C)CC[C@@]12Cl
0.0, 12.9, 21.6, 36.2, 38.1

CC1=CC(=O)C(N)CO1 < CC(=[NH2+])C(=O)/C=C(/C)[O-] < C[C@@]12CC(=O)[C@]1(N)CO2 < C=C1C=C([O-])C(N)C[OH+]1 < C/C(=C/[C]O)OCC=N
0.0, 19.0, 32.6, 72.2, 75.7

C=CC1=C(C)CSC1 < C=C1CSC/C1=C/C < C=C(C)/C(C=S)=C\C < CC1CC2=C1CSC2 < C=C(C=S)C(=C)CC < C=C=C1C[S+]([CH2-])C1C
0.0, 6.5, 16.2, 18.6, 19.8, 81.0